Calculated reactions, lowest barriers found (electronic energies, gas phase; products apart; machine-learned potential)

reaction, barrier, reaction energy (kJ/mol)
CN(C)C(=S)CO>>CN(C)C1(S)CO1  208 ± 2  130 ± 2
CN(C)C(=S)CO>>CN(C)C(S)C=O  215 ± 2  51 ± 2
CN(C)C(=S)CO>>C[NH+](C)C1([S-])CO1  224 ± 2  190 ± 2
CN(C)C(=S)CO>>CN(C)/C(S)=C\O  244 ± 2  59 ± 2
CN(C)C(=S)CO>>C/N=C(\CO)SC  288 ± 2  39 ± 2
CN(C)C(=S)CO>>C=O.CN(C)C=S  366 ± 2  92 ± 2
[SiH3]N1CCCO1>>C1CN[SiH2]OC1  164 ± 9  -324 ± 2
C=C(C)[C@]1(N)O[C@@]1(C)O>>C=C(C)C(N)(O)C(C)=O  144 ± 3  -71 ± 3
C=C(C)[C@]1(N)O[C@@]1(C)O>>CC1=C(N)C(C)(O)OC1  145 ± 3  -82 ± 3
C=C(C)[C@]1(N)O[C@@]1(C)O>>C=C(C)C(=N)C(C)(O)O  225 ± 3  -52 ± 3
C/C=C(Cl)\N=C1\COC1=O>>C=C/C(Cl)=N\C1COC1=O  125 ± 3  -17 ± 3
C/C=C(Cl)\N=C1\COC1=O>>C[C@H]1C(Cl)=N[C@@]12COC2=O  140 ± 3  -14 ± 3
C/C=C(Cl)\N=C1\COC1=O>>CC1OC2=C(CO2)N=C1Cl  164 ± 3  103 ± 3
C/C=C(Cl)\N=C1\COC1=O>>C=C=N/C(Cl)=C\C.O=C=O  229 ± 4  -66 ± 3
C/C=C(Cl)\N=C1\COC1=O>>C/C=C(/Cl)N=C(C=O)C=O  341 ± 3  21 ± 3